Retro-[2+2] cycloaddition: 6 computed examples (gas phase, no zero-point energy; products apart; closed-shell steps only)

barrier, reaction energy in kcal/mol
NCC1(Br)CPC1>>C=C(Br)CN.C=P  70.8 ± 2.1  35.1 ± 0.5
C=C(C)C(=C)O/C=C1/NCO1>>C=C(C)C(=C)OC=C=N.C=O  51.5 ± 0.8  15.6 ± 0.8
O[C@H]1OC[C@@H]1CCl>>C=CCCl.O=CO  53.1 ± 0.5  -7.2 ± 0.5
C[C@H]1[C@H]2CN2[C@]1(N)CO>>C/C=C(\N)CO.C1=NC1  62.9 ± 0.7  29.4 ± 0.6
C=C(C)[C@H]1[C@@H](CC)OP1F>>C=C(C)/C=C\CC.O=PF  33.4 ± 0.7  3.2 ± 0.7
C[C@H]1C[C@@](C)(N)N1O>>C/C=N\O.C=C(C)N  49.6 ± 0.6  9.4 ± 0.6